Loss of methanol, calculated (gas phase, no zero-point energy; products apart; closed-shell steps only)

barrier, reaction energy in kcal/mol
- COCC(C)/C=C/O → C=C(C)/C=C/O.CO: 71.7 ± 0.3, +9.5 ± 0.3
- COC(C)(C)N(C)C → C=C(C)N(C)C.CO: 48.6 ± 0.6, +14.7 ± 0.6
- COC1C=CCC=C1 → CO.c1ccccc1: 51.3 ± 0.3, -19.2 ± 0.4
- COC(O)O[SiH2]C → CO.C[SiH2]OC=O: 43.8 ± 0.5, +4.1 ± 0.5
- COC[C@@H]1C=C[C@@H](C(N)=O)C=C1 → C=C1C=CC(C(N)=O)C=C1.CO: 63.1 ± 0.8, +6.7 ± 0.8
- CC(S)(CO)C1CC1 → CC(=S)C1CC1.CO: 79.3 ± 0.6, +19.2 ± 0.6